Isomers by computed energy, kcal/mol (electronic energies, gas phase; best shapes found; from a machine-learned potential)

| isomer | energy |
|---|---|
| CCC1=CN=COC1(O)S | 0.0 |
| CC[C@@]12C=NCO[C@]1(O)S2 | 6.0 ± 0.7 |
| C/C=C1\C=NCOC1(O)S | 6.5 ± 0.7 |
| CCC(/C=N\C=O)=C(/O)S | 8.9 ± 0.7 |
| C/C=C(\C=N/CO)C(=O)S | 9.9 ± 0.7 |
| C/C=C(\C=N/CO)C(O)=S | 10.4 ± 0.7 |

| isomer | energy |
|---|---|
| CN[C@@H]1P[C@@]1(C)CBr | 0.0 |
| CN[C@@H]1P[C@]1(C)CBr | 0.1 ± 0.6 |
| CN/C=C(/C)C(P)Br | 1.5 ± 0.6 |
| CNC(P)/C(C)=C\Br | 7.0 ± 0.6 |

| isomer | energy |
|---|---|
| C=C1CCCC(=O)C1 | 0.0 |
| C=CC(=C)CC(C)=O | 16.6 ± 0.3 |
| C=C1CCOC(=C)C1 | 21.9 ± 0.3 |
| C=CC(=C)CC(=C)O | 28.5 ± 0.3 |
| C#COCCC(=C)C | 65.1 ± 0.3 |

| isomer | energy |
|---|---|
| CC(N)(O)/C=C/C=O | 0.0 |
| C[C@@]1(O)N[C@@H]1CC=O | 14.2 ± 0.6 |
| CC([NH3+])(O)/[C-]=C/C=O | 58.8 ± 0.6 |